Calculated reaction energies (gas phase, no zero-point energy; products apart; ±0.6 kcal/mol)

{"reactant": "C=C(S)/C(=N\\O)C(C)=O", "reactions_kcal_mol": [{"product": "CC(=O)/C(N=O)=C(/C)S", "reaction_energy": 8.4, "type": "[1,5] hydrogen shift"}, {"product": "CC1(O)CC(=S)/C1=N\\O", "reaction_energy": 12.0}, {"product": "C=C=C(N=O)C(C)=O.S", "reaction_energy": 50.3, "type": "loss of hydrogen sulfide"}, {"product": "C=C1SC1(NO)C(C)=O", "reaction_energy": 17.7}]}

{"reactant": "C/C(Br)=C/O[C@H](C)[C@H](C)P", "reactions_kcal_mol": [{"product": "C/C=C(/C)P.CC(Br)C=O", "reaction_energy": 7.4}, {"product": "C[C@@H](Br)[C@@H]1O[C@H](C)[C@H](C)P1", "reaction_energy": -21.1}]}